Isomers by computed energy, kcal/mol (electronic energies, gas phase; best shapes found)

C/C(CN)=C(\C)CO < C[C@]1(CN)C[C@@]1(C)O < C[C@H](CO)[C@@]1(C)CN1 < C[C@H](CN)[C@@]1(C)CO1
0.0, 3.0 ± 0.6, 6.6 ± 0.6, 9.0 ± 0.6

CC(=O)NC1NC(=O)NC1=O < CC(=O)NC(N=C=O)C(N)=O < CC(=O)NC1NC(O)=NC1=O < CC(=O)Nc1[nH]c(=O)[nH]c1O < CC(=O)/N=C/C(=O)NC(N)=O < CC(=O)/N=C/C(=O)NC(=N)O
0.0, 13.8 ± 0.8, 16.5 ± 0.8, 20.9 ± 0.8, 28.9 ± 0.8, 36.0 ± 0.8

CC1(C)CN=C(Cc2ccco2)O1 < C=C(C)CNC(=O)Cc1ccco1 < CC1CN=C(Cc2ccco2)OC1
0.0, 1.2 ± 0.9, 6.6 ± 0.9

O=C1NCCCC1B(O)O < O=C1CCC(B(O)O)CN1 < C=CCNC(=O)CB(O)O < CC1CN=C(CB(O)O)O1 < OB(O)CC1=NCCCO1 < OB(O)CC1(O)C=CCN1 < OB(O)/C=C1\NCCCO1 < CC1CN1C(=O)CB(O)O
0.0, 6.4 ± 0.7, 19.2 ± 0.7, 21.5 ± 0.7, 23.2 ± 0.7, 29.3 ± 0.7, 30.5 ± 0.7, 37.0 ± 0.7

NC1=CN=CC[SiH2]1 < N=C1CN=CC[SiH2]1 < NC1C=NC=C[SiH2]1 < NC1=[SiH]CCN=C1 < N[C@H]1C=N[C@@H]2C[Si@H]12 < N[C@H]1C=N[C@H]2C[Si@@H]12 < C1=C2[NH2+]C(C[SiH2]2)[N-]1
0.0, 4.3 ± 0.5, 7.8 ± 0.5, 21.7 ± 0.5, 31.2 ± 0.5, 31.7 ± 0.5, 44.3 ± 0.5

CCC1=C(O)CC=C1C < CCC1C(C)=CC=C1O < CCC1=C(C)C=CC1O < CC1=CCC(O)C12CC2 < CC[C@]12O[C@H]1CC=C2C < CC[C@]12O[C@H]1C=C[C@@H]2C < CC[C@H]1C(C)=C[C@@H]2O[C@H]12
0.0, 2.7 ± 0.4, 6.2 ± 0.4, 12.8 ± 0.4, 15.8 ± 0.4, 18.2 ± 0.4, 19.2 ± 0.4

N=CC(N)OC=O < NC1C=NOCO1 < N=C/C=N\OCO < NC1[C]NOCO1 < [CH]OC(N)/C=N\O
0.0, 40.6 ± 0.5, 46.3 ± 0.5, 75.5 ± 0.5, 104.2 ± 0.5

CO[C@H]1OC[C@H](F)S1 < COC(F)OCC=S < COC(S)O/C=C/F
0.0, 12.4 ± 0.6, 26.1 ± 0.6

CC1=CC2C3(N=P23Cl)C(=O)C1 < C=C1CC(=O)C2=NP(Cl)C1C2 < C=C1C[C@H]2C(=C=O)NP(Cl)[C@@H]12 < C=C1CC(=O)C2=CC1P(Cl)N2 < C=C(CC=O)C1C=C2N=P21Cl
0.0, 12.4 ± 0.8, 13.8 ± 0.8, 23.2 ± 0.8, 57.4 ± 0.8

C[C@H]1O[C@@H]2CO[SiH2][C@H]1O2 < C[C@H]1O[C@@H]2CO[C@H]1[SiH2]O2 < C[C@H]1O[C@@H]2CO[C@@]1([SiH3])O2 < CC1=C([SiH3])OC(CO)O1 < C[C@H]1OC=CO[C@]1(O)[SiH3] < C=C[C@@]1([SiH3])OC[C@@H](O)O1 < C[C@@H]1[C]OC[C@H](O[SiH3])O1
0.0, 2.4 ± 0.6, 36.5 ± 0.6, 36.9 ± 0.6, 39.9 ± 0.6, 44.3 ± 0.6, 63.2 ± 0.6